Loss of acetaldehyde: 4 computed examples (gas phase, no zero-point energy; products apart; closed-shell steps only)

barrier, reaction energy in kcal/mol
CC(O)O/C(N)=N/CO[SiH3] | CC=O.NC(=O)NCO[SiH3] | 14.0 ± 0.7 | 5.4 ± 0.7
CB(N)CN(C)C(C)OO | CB(N)CN(C)O.CC=O | 39.7 ± 2.2 | -15.6 ± 0.7
C=CC(CCCl)OCC | C/C=C/CCCl.CC=O | 46.6 ± 0.6 | 4.6 ± 0.6
C=COC(Cl)/C=C/CC | CC=O.CCC=C=CCl | 61.2 ± 0.6 | 20.0 ± 0.6